Calculated relative energies of isomers, kcal/mol (electronic energies, gas phase; best shapes found; from a machine-learned potential)

isomer,energy
C=C=C(/C=C/Cl)CC,0.0
C#C/C(=C\CCl)CC,0.6 ± 0.6
C=CC(=C=CCl)CC,1.7 ± 0.6

isomer,energy
CC1=C(C)OC(N)(/C=[NH+]/[O-])C1,0.0
CC1=C(C)OC(N)(CN=O)C1,4.2 ± 0.8
CC(=O)C(C)CC(=N)CN=O,6.8 ± 0.8
C/C(O)=C(\C)CC(=N)CN=O,16.3 ± 0.8
CC(C)=C(C)OC(=N)CN=O,18.5 ± 0.8

isomer,energy
O=C1CC[C@@H](F)[C@@H](Br)C1,0.0
O=C1CC[C@@H](F)C[C@H]1Br,2.2 ± 0.6
O=C1CC[C@@H](F)[C@H]1CBr,2.2 ± 0.6
O=C1C[C@@H](F)C[C@H]1CBr,2.8 ± 0.6
O=C1CCCC1(F)CBr,5.2 ± 0.6
OC1=C(CBr)C(F)CC1,9.9 ± 0.6
CCC(F)C(=C=O)CBr,23.8 ± 0.6
O/C(=C\CBr)C/C=C/F,31.8 ± 0.6

isomer,energy
CC1=C(C(=O)O)C(=O)C1,0.0
C=C1CC(=O)C1=C(O)O,15.0 ± 0.4
C[C@@H]1[C@H]2C(=O)[C@@]12C(=O)O,27.2 ± 0.4
CC1=CC(O)=C1C(=O)O,35.3 ± 0.4